Computed reactions and their energies (gas phase, no zero-point energy; relative to separate molecules; ±0.8 kcal/mol)

CN(S)OP.CN/N=C/CS

| product | reaction energy (kcal/mol) | kind |
|---|---|---|
| CNNC(CS)SN(C)OP | -12 | addition |